[3,3] sigmatropic shift, calculated (gas phase, electronic energies; closed-shell steps only)

reaction energy, barrier in kcal/mol
C=NC(C)OC#CNC → C/C=N/CC(=C=O)NC: -36.5 ± 0.6, 13.2 ± 0.6
C=C=CO/C(=C(\N)Br)N(C)[SiH3] → C#CCC(N)(Br)C(=O)N(C)[SiH3]: -39.5 ± 0.8, 26.5 ± 0.8
O=C=C1CC=CC(O)O1 → O=C1CC(/C=C\O)C1=O: -6.4 ± 0.4, 34.2 ± 0.4
C=C1COC(C)=C(C=O)CO1 → C=C1CC(C=O)(C(C)=O)CO1: -14.8 ± 0.4, 36.2 ± 0.4
C/C(F)=N\N1SC=COC1=S → C[C@]1(F)N=NC(=S)O[C@H]1C=S: 2.1 ± 0.8, 40.6 ± 0.8
O=C=C1[C@H]2C(=O)N[C@@H]12 → N=C1OC(=O)C2=CC12: 7.4 ± 0.6, 50.8 ± 0.6
C=C1CSC(=O)CC1F → C=C1COC(=S)CC1F: 16.3 ± 0.6, 53.0 ± 0.6
C=C1C(C)=C(C)SC1(C)N → CC(=S)C1(C)C/C1=C(/C)N: 33.7 ± 0.7, 58.8 ± 2.1
C=C1CSC(=O)CC1F → C=C1OC/C(=C\F)CS1: 29.7 ± 0.6, 62.3 ± 0.7
O=C=C(Cl)SC(=S)NCO → OCNC(=S)SOC#CCl: 50.0 ± 0.7, 68.0 ± 0.8